Loss of bromide: 4 computed examples (gas phase, no zero-point energy; relative to separate molecules; products in contact; machine-learned potential, ±3 kJ/mol)

(barrier, reaction energy; kJ/mol)
- C=C(O)N1CO1.C[C@@]1(F)N[C@H]1Br → C=C(O)[NH+]1CO1.CC1(F)C=N1.[Br-]: 76, +49
- N=C=NC(Br)CN → N#C/N=C\C[NH3+].[Br-]: 102, +24
- C=N[Si@@H](C)[C@H](P)C(=O)Br → C=[NH+][SiH](C)C(P)=C=O.[Br-]: 147, +19
- N=C=NC(Br)CN → N=C=NC1C[NH2+]1.[Br-]: 171, +163